Computed reactions, easiest found (gas phase, no zero-point energy; products apart; closed-shell steps only; machine-learned potential)

reactant: CCC(C=C=O)CN
product: CCC1C=C(O)NC1
barrier: 143 ± 2 kJ/mol
reaction energy: -40 ± 2 kJ/mol

reactant: CCC(C=C=O)CN
product: CCC1CNC(=O)C1
barrier: 194 ± 2 kJ/mol
reaction energy: -153 ± 2 kJ/mol

reactant: CCC(C=C=O)CN
product: C[C@@H]1[C@H](C=O)[C@@H]1CN
barrier: 255 ± 2 kJ/mol
reaction energy: 23 ± 2 kJ/mol

reactant: CCC(C=C=O)CN
product: NCC1CCC(=O)C1
barrier: 275 ± 2 kJ/mol
reaction energy: -91 ± 2 kJ/mol

reactant: CCC(C=C=O)CN
product: C#CO.C/C=C\CN
barrier: 311 ± 2 kJ/mol
reaction energy: 239 ± 2 kJ/mol

reactant: CCC(C=C=O)CN
product: C/C=C/CN.C=C=O
barrier: 368 ± 2 kJ/mol
reaction energy: 92 ± 2 kJ/mol

reactant: CCC(C=C=O)CN
product: CCC(C#CO)CN
barrier: 383 ± 2 kJ/mol
reaction energy: 123 ± 2 kJ/mol

* * *

reactant: C=C1C[C@@H](S)[C@@]1(C)O
product: C/C(O)=C(/C)CC=S
barrier: 142 ± 2 kJ/mol
reaction energy: -20 ± 2 kJ/mol

reactant: C=C1C[C@@H](S)[C@@]1(C)O
product: C=C(C)C(C)(O)C=S
barrier: 279 ± 2 kJ/mol
reaction energy: -17 ± 2 kJ/mol

reactant: C=C1C[C@@H](S)[C@@]1(C)O
product: C[C@]12C[C@@H](S)[C@@]1(C)O2
barrier: 286 ± 2 kJ/mol
reaction energy: 35 ± 2 kJ/mol

reactant: C=C1C[C@@H](S)[C@@]1(C)O
product: C=C1C=CC1(C)O.S
barrier: 331 ± 3 kJ/mol
reaction energy: 117 ± 2 kJ/mol

* * *

reactant: CN[Si]1(C#CC(C)=N)CC1
product: CC(=N)C1=C[Si]2(CC2)NC1
barrier: 288 ± 9 kJ/mol
reaction energy: -114 ± 3 kJ/mol

reactant: CN[Si]1(C#CC(C)=N)CC1
product: CC(=N)/C=C1/N(C)[Si]12CC2
barrier: 393 ± 3 kJ/mol
reaction energy: 82 ± 3 kJ/mol

reactant: CN[Si]1(C#CC(C)=N)CC1
product: C.CN[Si]1(C#CC#N)CC1
barrier: 439 ± 3 kJ/mol
reaction energy: 29 ± 3 kJ/mol